[R]C(C=C)C=O: computed barriers against R (gas phase, no zero-point energy; closed-shell steps only; lowest routes found; machine-learned potential)

R = isopropenyl: C=CC(C=O)C(=C)C → C=C(C)C1(C=O)CC1

| R | barrier (kcal/mol) | reaction energy (kcal/mol) |
|---|---|---|
| isopropenyl | 58 ± 1 | 0 ± 1 |
| 4-methylphenyl | 60 ± 2 | 0 ± 1 |
| mercapto | 60 ± 1 | 1 ± 1 |
| amino | 59 ± 1 | 0 ± 1 |
| 4-(trifluoromethyl)phenyl | 60 ± 1 | 0 ± 1 |
| 2-thienyl | 56 ± 1 | 0 ± 1 |
| vinyl | 56 ± 1 | 0 ± 1 |